Lowest calculated barriers found (electronic energies, gas phase; reactants and products apart; closed-shell steps only)

Start: Cl[C@H]1[C@H]2CP12.O=C1SN2NC12
1. N=CC(=O)S/N=P/C/C=C\Cl; barrier 23.5 ± 2.1 kcal/mol, ΔE -61.4 ± 0.8 kcal/mol

---

Start: N=C=C(C(=O)F)C1=NN1
1. N#C/C(C1=N[NH2+]1)=C(/[O-])F; barrier 33.5 ± 0.7 kcal/mol, ΔE -16.2 ± 0.6 kcal/mol
2. N#C/C(C1=NN1)=C(\O)F; barrier 35.5 ± 0.6 kcal/mol, ΔE -1.3 ± 0.6 kcal/mol
3. F.N#CC(=C=O)C1=NN1; barrier 48.1 ± 0.7 kcal/mol, ΔE 11.4 ± 0.6 kcal/mol

---

Start: CC#CCCO[SiH3]
1. C/C=C1\CCO[SiH2]1; barrier 47.9 ± 0.5 kcal/mol, ΔE -31.5 ± 0.5 kcal/mol
2. CC1=CCCO[SiH2]1; barrier 51.5 ± 0.5 kcal/mol, ΔE -37.2 ± 0.5 kcal/mol
3. C=C=C(C)[SiH3].C=O; barrier 57.0 ± 0.5 kcal/mol, ΔE 41.2 ± 0.5 kcal/mol
4. C=CC#CC.O[SiH3]; barrier 67.3 ± 0.5 kcal/mol, ΔE 12.2 ± 0.5 kcal/mol
5. CC1=CC1CO[SiH3]; barrier 81.0 ± 0.5 kcal/mol, ΔE 20.2 ± 0.5 kcal/mol
6. C=C=C=CCO[SiH3].[H][H]; barrier 89.8 ± 0.5 kcal/mol, ΔE 48.4 ± 0.5 kcal/mol

---

Start: OC(S)=C=C[SiH2]CS
1. OC1(S)C=C[SiH2]CS1; barrier 31.9 ± 0.6 kcal/mol, ΔE -27.9 ± 0.6 kcal/mol
2. O.S=C=C=C[SiH2]CS; barrier 37.5 ± 0.6 kcal/mol, ΔE 12.7 ± 0.6 kcal/mol
3. OC(=S)/C=C/[SiH2]CS; barrier 40.0 ± 0.6 kcal/mol, ΔE -29.4 ± 0.6 kcal/mol
4. O=C(S)/C=C\[SiH2]CS; barrier 45.2 ± 0.6 kcal/mol, ΔE -31.0 ± 0.6 kcal/mol
5. O=C=C=C[SiH2]CS.S; barrier 53.0 ± 0.6 kcal/mol, ΔE 17.2 ± 0.6 kcal/mol

---

Start: CNNCCO
1. C=N.NCCO; barrier 71.2 ± 2.0 kcal/mol, ΔE -3.7 ± 0.4 kcal/mol
2. C=CNNC.O; barrier 79.1 ± 0.4 kcal/mol, ΔE 10.6 ± 0.4 kcal/mol
3. C=O.CNNC; barrier 85.6 ± 0.4 kcal/mol, ΔE 23.3 ± 0.4 kcal/mol
4. CNNCC=O.[H][H]; barrier 94.5 ± 0.4 kcal/mol, ΔE 25.9 ± 0.4 kcal/mol

---

Start: CCCC(C)(O)C(C)(C)S
1. CC(C)=S.CCCC(C)O; barrier 74.0 ± 0.7 kcal/mol, ΔE 20.6 ± 0.7 kcal/mol
2. CC(C)S.CCCC(C)=O; barrier 85.0 ± 0.7 kcal/mol, ΔE 9.7 ± 0.7 kcal/mol
3. C.CCCC(=O)C(C)(C)S; barrier 89.2 ± 0.7 kcal/mol, ΔE 6.0 ± 0.7 kcal/mol
4. CC(C)S.CC/C=C(\C)O; barrier 105.9 ± 0.7 kcal/mol, ΔE 21.2 ± 0.7 kcal/mol
5. C=C(C)S.CCCC(C)O; barrier 112.1 ± 0.8 kcal/mol, ΔE 25.0 ± 0.7 kcal/mol
6. C.CC/C=C(\O)C(C)(C)S; barrier 114.2 ± 0.7 kcal/mol, ΔE 16.1 ± 0.7 kcal/mol
7. CCCC(O)CC(C)(C)S; barrier 124.6 ± 2.1 kcal/mol, ΔE 3.6 ± 0.7 kcal/mol

---

Start: CC1=[PH]2OC12C.CSC(C)(N)N
1. CS[C@](C)(N)N[C@@]1(C)PO[C@@H]1C; barrier 71.3 ± 0.9 kcal/mol, ΔE -13.2 ± 0.8 kcal/mol
2. CSC(N)(N)C[C@]1(C)OP[C@H]1C; barrier 84.6 ± 0.9 kcal/mol, ΔE -21.0 ± 0.8 kcal/mol

---

Start: CC(N)=C=C=C=S
1. CC(=N)C#CC=S; barrier 49.4 ± 0.5 kcal/mol, ΔE -5.9 ± 0.5 kcal/mol
2. CC(=N)C=C=C=S; barrier 50.0 ± 2.1 kcal/mol, ΔE -10.6 ± 0.5 kcal/mol
3. C=C(N)C#CC=S; barrier 55.7 ± 0.5 kcal/mol, ΔE -3.9 ± 0.5 kcal/mol
4. CC(=N)C1=CC1=S; barrier 55.8 ± 2.1 kcal/mol, ΔE 0.3 ± 0.5 kcal/mol
5. NC1=C(C#CS)C1; barrier 79.8 ± 0.5 kcal/mol, ΔE 26.0 ± 0.5 kcal/mol
6. NC1=C(C=C=S)C1; barrier 89.0 ± 0.5 kcal/mol, ΔE 14.4 ± 0.5 kcal/mol